Loss of hydrogen sulfide, calculated (gas phase, no zero-point energy; products apart; closed-shell steps only; machine-learned potential)

barrier, reaction energy in kJ/mol
CNC(C)(S)C(C)=O | C/N=C(\C)C(C)=O.S | 147 ± 2 | 51 ± 2
NC1(S)SC(=O)CC/C1=N\O | N=C1SC(=O)CC/C1=N\O.S | 154 ± 3 | 55 ± 3
SC(S)C1CC1 | S.S=CC1CC1 | 191 ± 2 | 64 ± 2
CC1=NC(S)(CO)CC1 | CC1=CCC(CO)=N1.S | 212 ± 3 | 84 ± 3
CC(C)(C)CC(C)(O)S | C/C(O)=C\C(C)(C)C.S | 228 ± 3 | 76 ± 3
CC(S)=C=C(C)C(C)C | C=C(C#CC)C(C)C.S | 248 ± 3 | 80 ± 3
CCC(S)(CC)CCN(C)C | CCC(=CCN(C)C)CC.S | 280 ± 3 | 78 ± 3
SC(S)C1CC1 | S.SC=C1CC1 | 285 ± 9 | 122 ± 2
C=C(N)[Si](N)(N)S | C=C1N[Si]1(N)N.S | 285 ± 2 | 204 ± 2
O=C=COCCS | C=COC=C=O.S | 327 ± 9 | 78 ± 2
CC/C(S)=C(\C)C[SiH3] | CC=C=C(C)C[SiH3].S | 338 ± 2 | 140 ± 2
CO/C=C(\C)S | CC#COC.S | 382 ± 9 | 168 ± 2